Computed reactions, easiest found (gas phase, electronic energies; products apart; ±0.5 kcal/mol)

**CC(N)(F)CN=O**

| product | barrier (kcal/mol) | reaction energy (kcal/mol) | kind |
|---|---|---|---|
| C=NO.CC(=N)F | 37.2 | +4.3 |  |
| C/C(N)=C/N=O.F | 38.7 | +5.0 | loss of hydrogen fluoride |
| C=C(N)CN=O.F | 44.4 | +19.1 | loss of hydrogen fluoride |
| CC(=N)CN=O.F | 44.6 | +17.1 | loss of hydrogen fluoride |
| C=C(N)F.C=NO | 51.2 | +15.9 |  |